Addition, calculated reaction energy (gas phase, no zero-point energy; relative to separate molecules; closed-shell steps only; machine-learned potential)

reaction energy in kcal/mol
- C=P.FC(F)/C=C/CCl → CPC(/C=C\Cl)C(F)F: -31.5 ± 0.6
- C=C(N)/C=C\F.N#CC1=C=C[C]O1 → N=C(/C=C\F)CC(=N)C1=C=C[C]O1: -16.2 ± 2.2
- BC.ClC/C=C/c1cccs1 → CBC(/C=C1\CC=CS1)CCl: -14.1 ± 0.8
- CS(=O)/C=C/CCl.O → C[S+](O)[CH-]C(O)CCl: 10.8 ± 0.6
- Br.Fc1ccc(/C=C/CCl)cc1 → FC1=CC/C(=C\C(Br)CCl)C=C1: 11.6 ± 0.9
- C=P.Cl/C=C\CCl → C=PC(Cl)CCCl: -28.7 ± 0.5
- C#CC/C=C/CCl.C#N → N=CC=C=C/C=C/CCl: -17.3 ± 0.6
- C=CCCl.C=CN(C)C → CC(C/C=C\Cl)N(C)C: -20.6 ± 0.6
- C=CO.CC/C=C/CCl → C/C=C/[C@H](CCl)[C@H](C)O: -23.5 ± 0.6
- C=CO.O/C=C/CCl → C[C@H](O)[C@H](O)/C=C\Cl: -23.0 ± 0.6
- C#N.OB(O)/C=C/CCl → N=CC(/C=C\Cl)B(O)O: -6.2 ± 0.6
- Cl.N#C/C=C/CCl → N=C=CC(Cl)CCl: 7.5 ± 0.5
- Br.ClC/C=C\c1ccccc1 → ClCC(Br)/C=C1\C=CC=CC1: 10.5 ± 0.8
- C=CC/C=C\CCl.C=[N+](C)[O-] → C=CC/C=C\C(Cl)CN(C)O: -22.7 ± 0.8
- F/C=C\CCl.O=CO → O=COC(CF)CCl: -15.5 ± 0.6
- CC(C)(O)CS.CNCC(=O)O → CNCC(O)(O)SCC(C)(C)O: 0.4 ± 0.8
- C#N.OB(O)/C=C/CCl → C=NC(/C=C\Cl)B(O)O: 1.0 ± 0.6
- C/N=C(/N)S.CO/C=C\N=S → C/N=C(\S)NS/N=C/COC: -21.9 ± 2.1
- CS.O=C(O)/C=C\CCl → CSC(CCCl)C(=O)O: -22.2 ± 0.6
- BO.C=CCCl → BOC(C)CCl: -18.4 ± 0.4
- C#CC/C=C/CCl.c1cc[nH]c1 → C=C(C/C=C/CCl)n1cccc1: -35.3 ± 0.8
- C#CC/C=C/CCl.O → O/C=C/C/C=C/CCl: -26.1 ± 0.6
- ClC/C=C/c1ccncc1.c1cc[nH]c1 → ClC/C(=C/c1ccncc1)C1C=CCN1: 3.7 ± 1.1
- CC#C/C=C/CCl.O → CC=C=CC(O)CCl: -9.7 ± 0.6
- CC(=O)/C=C/CCl.CO → CC(=O)CC(CO)CCl: -27.2 ± 0.6